Computed reactions and their energies (electronic energies, gas phase; products apart; ±2 kJ/mol)

reaction, reaction energy (kJ/mol)
C=CCC(Br)CCC>>Br.C=C/C=C/CCC,+73
C=CCC(Br)CCC>>Br.C=CC/C=C\CC,+96
C=CCC(Br)CCC>>CCCC(Br)C1CC1,+20
C=CCC(Br)CCC>>C[C@H]1CCC[C@H](Br)C1,-97